Calculated relative energies of isomers, kcal/mol (electronic energies, gas phase; best shapes found; from a machine-learned potential)

| isomer | energy |
|---|---|
| C=C/C=N/[C@H](C)CC[C@@H](O)Br | 0.0 |
| C[C@@H]1C[C@H]2CCCN1O[C@H]2Br | 18.0 ± 0.8 |
| C=CCN1O[C@@H](Br)CC[C@H]1C | 29.2 ± 0.8 |

| isomer | energy |
|---|---|
| COC(=O)CC(O)CO | 0.0 |
| CO[C@@]1(O)C[C@@H](O)CO1 | 13.9 ± 0.4 |
| CO[C@@]1(O)C[C@H](CO)O1 | 25.6 ± 0.4 |
| CO[C@@]1(O)C[C@@H](CO)O1 | 26.0 ± 0.4 |

| isomer | energy |
|---|---|
| CC[C@@H]1O[C@@H](C)C(=O)N1OC | 0.0 |
| CC[C@@H](O)N1C(=O)[C@@H]1COC | 6.3 ± 0.8 |
| C=CC(=O)N(OC)C(O)CC | 9.8 ± 0.8 |

| isomer | energy |
|---|---|
| CC1CC(=C=C=O)O1 | 0.0 |
| CC1C=C(C=C=O)O1 | 1.3 ± 0.3 |
| CC(O)C=C=C=C=O | 10.6 ± 0.3 |
| CC1C=C(C#CO)O1 | 34.1 ± 0.3 |